Computed reactions and their energies (gas phase, electronic energies; reactants and products apart; closed-shell steps only; ±0.7 kcal/mol)

reaction, reaction energy (kcal/mol)
C[C@H]1COC(=N)C[C@@H]1CO>>C[C@@H](CO)[C@@H](CO)CC#N,5.9
C[C@H]1COC(=N)C[C@@H]1CO>>C=C1CC(=N)OCC1C.O,11.0
C[C@H]1COC(=N)C[C@@H]1CO>>C=C(N)OCC(C)/C=C\O,24.1
C[C@H]1COC(=N)C[C@@H]1CO>>C[C@H]1CNC(=O)C[C@@H]1CO,-18.6
C[C@H]1COC(=N)C[C@@H]1CO>>C=O.CC1CCC(=N)OC1,19.5
C[C@H]1COC(=N)C[C@@H]1CO>>C[C@@H](COC#N)[C@H](C)CO,20.9
O=NC1=NC1.OC1(F)CS1>>O=N[C@]1(O[C@]2(F)CS2)CN1,-31.9